Lowest calculated barriers found (electronic energies, gas phase; closed-shell steps only; ±0.8 kcal/mol)

**Cc1ccnc(C(F)(F)F)n1**

| product | barrier (kcal/mol) | reaction energy (kcal/mol) | kind |
|---|---|---|---|
| C=C1C=CN=C(C(F)(F)F)N1 | 73.6 | 18.5 | [1,3] hydrogen shift |
| C=C1C=CNC(C(F)(F)F)=N1 | 91.6 | 19.8 | [1,5] hydrogen shift |
| CC1=NC(=C(F)F)N=CC1F | 102.6 | 43.6 | [1,5] shift of a group |
| CC1=C=CNC(C(F)(F)F)=N1 | 123.5 | 59.5 |  |
| CC1=C=CN=C(C(F)(F)F)N1 | 125.1 | 59.5 |  |